Calculated relative energies of isomers, kcal/mol (gas phase, no zero-point energy; best shapes found)

| isomer | energy |
|---|---|
| CN(O)C(=O)O | 0.0 |
| CO/C(O)=N/O | 17.8 ± 0.4 |
| CN1OC1(O)O | 26.7 ± 0.4 |

---

| isomer | energy |
|---|---|
| O=C(O)N1CC1COC(F)(F)F | 0.0 |
| C=C/C=N\C(O)(O)OC(F)(F)F | 6.1 ± 0.8 |
| CC1CN(OC(F)(F)F)C(=O)O1 | 12.8 ± 0.8 |
| O=C1OCCCN1OC(F)(F)F | 18.2 ± 0.8 |
| C=CCN(OC(F)(F)F)C(=O)O | 23.9 ± 0.8 |

---

| isomer | energy |
|---|---|
| C[C@@]1(N)OCC[C@H]1O | 0.0 |
| CC(=N)OCCCO | 6.7 ± 0.6 |
| CC(=N)C(O)CCO | 9.2 ± 0.6 |
| CCOC(C)(N)C=O | 9.8 ± 0.6 |
| CC(N)OCCC=O | 11.3 ± 0.6 |

---

| isomer | energy |
|---|---|
| C[C@@H]1C[C@@H](O)C(=O)[C@H]1C | 0.0 |
| C/C=C(/O)C(=O)CCC | 11.9 ± 0.4 |
| C=CC(=O)C(O)CCC | 16.6 ± 0.4 |
| CCC[C@@H]1O[C@@H](C)C1=O | 25.0 ± 0.4 |
| C=C=C(O)C(O)CCC | 43.6 ± 0.4 |